Loss of acetic acid, calculated barrier and reaction energy (gas phase, no zero-point energy; products apart, ions in contact; ±3 kJ/mol)

barrier, reaction energy in kJ/mol
CC(=O)OC/[NH+]=C(/C)O → C=NC(C)=[OH+].CC(=O)O: 179, 125
C=C[SiH2]CC(CC)OC(C)=O → C=C[SiH2]/C=C/CC.CC(=O)O: 193, 71
C=C[SiH2]CC(CC)OC(C)=O → C=C[SiH2]C/C=C\C.CC(=O)O: 212, 71
C=C(O)O/C(C)=C\C#N → C=C=CC#N.CC(=O)O: 220, 21